Computed reactions, easiest found (gas phase, no zero-point energy; products apart)

BrC1CC=C=CC1
→ C#CC=C.C=CBr: reaction energy 20 ± 1 kcal/mol, Ea = 48 ± 1 kcal/mol
→ Br.C1=CC=CCC=1: reaction energy 21 ± 1 kcal/mol, Ea = 51 ± 1 kcal/mol
→ BrC1C=C=CCC1: reaction energy 0 ± 1 kcal/mol, Ea = 66 ± 1 kcal/mol
→ BrCC1C=C=CC1: reaction energy 25 ± 2 kcal/mol, Ea = 70 ± 2 kcal/mol